Ring closure (ring of 4): 6 computed examples (gas phase, electronic energies; machine-learned potential, ±0.6 kcal/mol)

(reaction energy; kcal/mol)
C=CC(=S)OC(C)CC | CCC(C)OC1=CCS1 | +14.2
N#CC(N)(Cl)C#CF | N#CC1(Cl)[C-]=C(F)[NH2+]1 | +38.1
C/C(C=S)=C\C=S | CC1=CSC1C=S | +7.5
C=CO/C=C(/C=C)CC | C=COC1CC=C1CC | +8.4
CCC/C(C)=C/C(=S)Cl | CCCC1(C)C=C(Cl)S1 | +5.4
C/C=C(C)\C([SiH3])=C/Br | CC1=C([SiH3])[C@H](Br)[C@H]1C | +1.9